Loss of ethane, calculated reaction energy and barrier (gas phase, electronic energies; products apart; closed-shell steps only)

(reaction energy, barrier; kcal/mol)
C/C=N/C(=C/N)CCC>>C=C(C=N)/N=C/C.CC  +20 ± 1  74 ± 1
CC/C(S)=C/C(F)CC>>CC.CCC(=S)/C=C\F  +22 ± 1  71 ± 1
CBCC(N)(CC)OC>>CBCC(=N)OC.CC  +6 ± 1  94 ± 1
CCN(C)BO>>CC.CN=BO  +30 ± 1  90 ± 1
C/C=C(\C#N)C(N)(N)CC>>C/C=C(\C#N)C(=N)N.CC  +9 ± 1  95 ± 2
C=CCCCC(O)CC>>C=CCCCC=O.CC  +13 ± 1  89 ± 1